Isomers, calculated energies in kcal/mol (gas phase, no zero-point energy; best shapes found; machine-learned potential)

C=CC(=O)C#CP(N)NC  0.0
C=C1OC1C#CP(N)NC  30.8 ± 0.7
C=C1OC1/C=C1/NP1NC  32.7 ± 0.7
C=C([O-])C=C=C=P(N)=[NH+]C  39.1 ± 2.2
C=C1OC1=C=[C-]P(N)[NH2+]C  79.0 ± 0.7

---

CS(=O)CC(=O)/C=C/CC#N  0.0
CS(=O)C1C(=O)CC1CC#N  1.7 ± 0.8
CS(=O)/C=C(O)\C=C\CC#N  9.5 ± 0.8
[CH2-][S+]1CC(=O)CC(CC#N)O1  18.2 ± 0.8
C[S+](O)/C=C([O-])/C=C/CC#N  20.1 ± 0.8

---

C=CC(O)C=O  0.0
O=CC1CCO1  12.2 ± 0.2
O[C@H]1[C@H]2CO[C@@H]12  34.0 ± 0.2

---

CCC(C)(C)OC=O  0.0
CC(C=O)C(C)(C)O  9.2 ± 0.3
C[C@H]1[C@H](O)OC1(C)C  18.6 ± 0.3

---

CC(=O)NCC(N)(O)C#N  0.0
C[C@]1(O)NC[C@](O)(C#N)N1  12.0 ± 0.7
C/C(O)=N\CC(N)(O)C#N  12.3 ± 0.7
C=C(O)NCC(N)(O)C#N  26.5 ± 0.7

---

O=C1CCCC1F  0.0
C=CC(=O)CCF  14.0 ± 0.5
C=C/C(O)=C/CF  21.9 ± 0.5
C=C/C(O)=C\CF  23.9 ± 0.5
C=C=C(O)CCF  39.5 ± 0.5